Lowest calculated barriers found (gas phase, no zero-point energy; relative to separate molecules; products apart, ions in contact; closed-shell steps only; machine-learned potential)

**C=CCS/C=C\c1ccco1**
* C=CCC(C=S)c1ccco1, reaction energy 13 ± 3 kJ/mol; activation energy 149 ± 3 kJ/mol
* C=C=C.S=CCc1ccco1, reaction energy 159 ± 3 kJ/mol; activation energy 270 ± 3 kJ/mol
* C=CCS/C=C\C=C=CC=O, reaction energy 122 ± 3 kJ/mol; activation energy 390 ± 3 kJ/mol
* C1=CC(c2ccco2)[CH-][SH+]C1, reaction energy 170 ± 3 kJ/mol; activation energy 403 ± 3 kJ/mol

**C/C(F)=C(\O)CCN**
* CC(F)C(=O)CCN, reaction energy -29 ± 2 kJ/mol; activation energy 280 ± 2 kJ/mol
* C=C/C(O)=C(/C)F.N, reaction energy 70 ± 2 kJ/mol; activation energy 304 ± 2 kJ/mol
* C[C@@H](F)[C@]1(O)CCN1, reaction energy 25 ± 2 kJ/mol; activation energy 330 ± 2 kJ/mol
* C=C=C(O)CCN.F, reaction energy 134 ± 2 kJ/mol; activation energy 343 ± 2 kJ/mol
* CC(F)=C=CCN.O, reaction energy 141 ± 2 kJ/mol; activation energy 383 ± 2 kJ/mol
* CC(F)=C=O.CCN, reaction energy 150 ± 2 kJ/mol; activation energy 410 ± 2 kJ/mol

**CC1(O)COCN(O)C1**
* CC1(O)C=NCOC1.O, reaction energy -91 ± 3 kJ/mol; activation energy 268 ± 3 kJ/mol
* C=C1COCN(O)C1.O, reaction energy 96 ± 3 kJ/mol; activation energy 318 ± 3 kJ/mol
* CC1=CN(O)COC1.O, reaction energy 71 ± 3 kJ/mol; activation energy 340 ± 3 kJ/mol
* C.O=C1COCN(O)C1, reaction energy 67 ± 3 kJ/mol; activation energy 374 ± 3 kJ/mol
* COCC(C)(O)CN=O, reaction energy 106 ± 3 kJ/mol; activation energy 472 ± 3 kJ/mol

**N/C=C(\P)CO.N=C(CF)N=O**
* NC(CF)=[N+]=O.[NH-]/C=C(\P)CO, reaction energy 36 ± 9 kJ/mol; activation energy 71 ± 4 kJ/mol
* N/C=C(/CO)PNC(CF)N=O, reaction energy -113 ± 4 kJ/mol; activation energy 191 ± 4 kJ/mol